Calculated reactions (electronic energies, gas phase; products apart; closed-shell steps only; from a machine-learned potential)

Nc1ccc([C@@H]2C(=O)NC(=[O:1])[C@@H:2]2[O:3][CH3:4])cc1 → Nc1ccc(C2C(=O)NC([OH:1])=[CH:2]2)cc1.[O:3]=[CH2:4] (loss of formaldehyde): broken C2–O3, C4–H5; formed O1–H5; Ea = 68.8 ± 1.1 kcal/mol, reaction energy +30.7 ± 1.1 kcal/mol

---

CC1CN[C:1](C)([CH3:2])[S:3]C1=[O:4] → CC(CN[C:1](C)=[CH2:2])C(=[S:3])[OH:4] (rearrangement): broken C1–S3, C2–H5; formed O4–H5; Ea = 38.4 ± 0.7 kcal/mol, reaction energy +17.6 ± 0.7 kcal/mol

CC1(C)SC(=O)[CH:1](C)C[NH:2]1 → CC1(C)SC([O-])=[C:1](C)C[NH2+:2]1 (hydrogen shift): broken C1–H3; formed N2–H3; Ea = 57.1 ± 0.7 kcal/mol, reaction energy +43.9 ± 0.7 kcal/mol

CC1(C)NC[CH:1](C)[C:3](=O)[S:2]1 → CC(C)(NC[C:1](C)=[C:3]=O)[SH:2] (rearrangement): broken C1–H4, S2–C3; formed S2–H4; Ea = 69.7 ± 0.7 kcal/mol, reaction energy +30.4 ± 0.7 kcal/mol

---

C[C@H]1C[C@H:1]2[CH2:2][O:3][C@H:4]2O1 → CC1C[CH:1]=[CH:4]O1.[CH2:2]=[O:3] (retro-[2+2] cycloaddition): broken C1–C2, O3–C4; Ea = 50.0 ± 0.3 kcal/mol, reaction energy +17.2 ± 0.3 kcal/mol

C[C@H:1]1C[C@H]2C[O:2][C@H:3]2[O:4]1 → C[C@H:1]1C[C@H]([CH:3]=[O:4])C[O:2]1 (rearrangement): broken C1–O4, O2–C3; formed C1–O2; Ea = 70.5 ± 0.3 kcal/mol, reaction energy -9.9 ± 0.3 kcal/mol

C[C@H:1]1[CH2:2][C@H]2CO[C@H]2[O:3]1 → C/[CH:1]=[CH:2]/[C@H]1CO[C@H]1[OH:3] (rearrangement): broken C1–O3, C2–H4; formed O3–H4; Ea = 82.8 ± 0.3 kcal/mol, reaction energy +11.0 ± 0.3 kcal/mol

C[C@@H]1O[C@H]2[C@@H]([CH2:1]1)[CH2:2][O:3]2 → C[C@@H]1O[C@H]([OH:3])[C@H]2[C@@H:1]1[CH2:2]2 (rearrangement): broken C1–H4, C2–O3; formed C1–C2, O3–H4; Ea = 98.6 ± 2.0 kcal/mol, reaction energy -3.5 ± 0.3 kcal/mol

C[C@H:1]1C[C@H]2CO[C@H:2]2[O:3]1 → C[C:1](CC1CO[CH2:2]1)=[O:3] (rearrangement): broken C1–H4, C2–O3; formed C2–H4; Ea = 100.2 ± 0.4 kcal/mol, reaction energy +5.4 ± 0.3 kcal/mol

---

CC1CC[N:1]=C([NH2:2])C1 → CC1CC[NH:1]C(=[NH:2])C1 ([1,3] hydrogen shift): broken N2–H3; formed N1–H3; Ea = 45.1 ± 0.6 kcal/mol, reaction energy +0.8 ± 0.6 kcal/mol

CC1CCN=[C:1]([NH2:2])[CH2:3]1 → CC(CCN=[C:1]=[NH:2])[CH3:3] (rearrangement): broken C1–C3, N2–H4; formed C3–H4; Ea = 97.3 ± 0.6 kcal/mol, reaction energy +20.3 ± 0.6 kcal/mol

C[CH:1]1C[C:4](N)=N[CH2:3][CH2:2]1 → C[C:1](C[CH:4](N)N=[CH2:3])=[CH2:2] (rearrangement): broken C1–H5, C2–C3; formed C4–H5; Ea = 97.5 ± 0.6 kcal/mol, reaction energy +33.4 ± 0.6 kcal/mol